[1,4] shift of a group: 4 computed examples (gas phase, no zero-point energy; machine-learned potential, ±2 kJ/mol)

(reaction energy; kJ/mol)
C1N=C2CCC(S1)S2>>C=N[C-]1CCC2S[S+]12  69
C=CC(=C=O)SNO>>C=C/C([S+]=N)=C(\[O-])O  -169
CCC/C(=N/N)OC>>CCC/C([O-])=N/[NH2+]C  -26
CC(C)O/C(CS)=N\N>>CC(C)[NH2+]/N=C(\[O-])CS  -21